[1,3] hydrogen shift, calculated reaction energy (gas phase, no zero-point energy; closed-shell steps only; machine-learned potential)

(reaction energy; kcal/mol)
- N=C(C=S)C(=O)S → N=C(C=S)C(O)=S: 0.9 ± 0.5
- C#CCC(O)COS(C)(=O)=O → C#CCC(O)COS(=C)(=O)O: 49.0 ± 0.8
- C#CCC([O-])(C=C)C=C → [CH-]=C=CC(O)(C=C)C=C: 7.4 ± 0.4
- CC(C(=O)F)C1=CCC1 → C/C(C1=CCC1)=C(/O)F: 18.5 ± 0.6
- C=CC[CH-]C#N → C=[C-]CCC#N: 19.1 ± 0.4
- C=CC([O-])(C=C)C(C)=O → C=[C-]C(O)(C=C)C(C)=O: 24.4 ± 0.4
- N#C[CH-]c1cccs1 → N#CCc1[c-]ccs1: 30.0 ± 0.6
- C=CC([O-])(C=C)C1CC1 → C=[C-]C(O)(C=C)C1CC1: 23.2 ± 0.4
- CC(O)COS(=O)(=O)O → CC(O)C[OH+]S(=O)(=O)[O-]: 12.6 ± 0.6
- O=C1CC(=O)N(C(F)F)C(=O)N1 → O=c1cc(O)[nH]c(=O)n1C(F)F: 8.0 ± 0.8
- O=C1CC(=O)N(C(=O)O)C(=O)N1 → O=C1CC(=O)N(C(=O)O)C(O)=N1: 19.3 ± 0.8
- O=C1CC(=O)NC(=O)N1 → O=C1CC(O)=NC(=O)N1: 13.7 ± 0.6
- C[C@H](S)C[C@@](O)(F)N(C)C → C[C@H](S)[CH-][C@@](O)(F)[NH+](C)C: 57.8 ± 0.7
- [SiH3]N/C=C1/CCCOC1 → [SiH3]/N=C/C1CCCOC1: 1.1 ± 0.6
- C=CC([O-])(C=C)CC#N → C=[C-]C(O)(C=C)CC#N: 26.8 ± 0.7